Calculated relative energies of isomers, kJ/mol (gas phase, electronic energies; best shapes found; ±3 kJ/mol)

C=C(/C=C(/Br)C(N)=O)OCC < CCOC(C)=C=C(Br)C(N)=O < CCOC(C)=C=C(Br)C(=N)O
0, 36, 83